Calculated reactions, lowest barriers found (gas phase, electronic energies; relative to separate molecules; from a machine-learned potential, ±0.8 kcal/mol)

Start: C1=NC12CCS2.CNCC1CO1

| product | reaction energy (kcal/mol) | barrier (kcal/mol) | kind |
|---|---|---|---|
| CNC[C@H]1CO[C@@H]2N1[C@@]21CCS1 | -48.9 | 37.6 |  |

Start: CCO/N=C/Br.NNC(N)=S

| product | reaction energy (kcal/mol) | barrier (kcal/mol) | kind |
|---|---|---|---|
| CCONC(Br)S/C(N)=N/N | -1.6 | 18.4 | addition |
| CCONC(Br)SC(=N)NN | -0.4 | 34.9 | addition |
| CCONC(Br)NNC(N)=S | -12.3 | 54.2 | addition |